Ring opening, calculated (gas phase, no zero-point energy; closed-shell steps only; machine-learned potential)

(barrier; kcal/mol)
CC1=CCN1OC=S>>C=C/C(C)=N/OC=S  21 ± 1
CC1C=CN1C>>C/C=C/C=N/C  27 ± 1
C=CC1(O)CC2=C1CC2>>C=CC1(O)CC(=C)C1=C  29 ± 1
O=C=C([C@@H](F)CO)[C@H]1CNS1>>[O+]#C/C(=C\CN[S-])C(F)CO  30 ± 2
CC1=COC1CS>>C/C(C=O)=C/CS  31 ± 1
FC1NC=C1Cl>>N=C/C(Cl)=C/F  32 ± 1
[SiH3]C1CC=C1C=S>>C=C/C(C=S)=C\[SiH3]  32 ± 1
CC1=C(F)C(F)C1>>C=C(C)/C(F)=C/F  34 ± 1
C=NCOC1(Cl)CN=C1N>>C=NCO/C(Cl)=C(/N)N=C  44 ± 1
O=C=C=C1CC(F)S1>>[O+]#CC#CCC(F)[S-]  56 ± 2